Calculated reaction path (electronic energies, gas phase; ±0.6 kcal/mol)

CONC(=S)C(C)(C)S → CO/N=C(/S)C(C)(C)S ([1,3] hydrogen shift)

Start (Å)
C 2.51 1.50 -0.04
O 1.51 0.95 0.81
N 0.28 1.54 0.48
C -0.85 0.80 0.38
S -2.28 1.60 0.52
C -0.73 -0.69 0.08
C -2.06 -1.29 -0.35
C 0.31 -0.99 -1.01
S -0.16 -1.51 1.62
H 2.29 1.28 -1.09
H 2.59 2.57 0.10
H 3.44 1.02 0.26
H 0.16 2.44 0.92
H -1.93 -2.36 -0.51
H -2.39 -0.83 -1.28
H -2.84 -1.13 0.39
H 1.32 -0.77 -0.70
H 0.07 -0.41 -1.90
H 0.25 -2.05 -1.26
H -1.34 -1.42 2.25

Saddle point (Å), 29.2 kcal/mol above the start
C 2.52 1.80 -0.05
O 1.62 0.94 0.63
N 0.33 1.45 0.48
C -0.70 0.65 0.33
S -2.07 1.66 0.53
C -0.68 -0.84 0.08
C -2.06 -1.33 -0.35
C 0.35 -1.22 -0.97
S -0.18 -1.65 1.65
H 2.36 1.75 -1.13
H 2.41 2.82 0.29
H 3.51 1.43 0.19
H -0.57 2.41 0.72
H -2.03 -2.41 -0.48
H -2.35 -0.86 -1.29
H -2.82 -1.08 0.40
H 1.36 -0.98 -0.66
H 0.14 -0.70 -1.90
H 0.28 -2.29 -1.16
H -1.29 -1.32 2.33

Product (Å), 0.5 kcal/mol from the start
C 2.74 1.66 0.37
O 1.68 0.76 0.10
N 0.49 1.50 0.05
C -0.56 0.76 0.01
S -2.08 1.66 -0.03
C -0.64 -0.76 0.00
C -2.08 -1.25 -0.18
C 0.21 -1.37 -1.11
S 0.00 -1.38 1.60
H 2.76 2.46 -0.37
H 2.63 2.09 1.37
H 3.65 1.07 0.32
H -1.48 2.85 0.07
H -2.08 -2.33 -0.14
H -2.47 -0.93 -1.15
H -2.74 -0.87 0.60
H 1.27 -1.17 -0.97
H -0.09 -0.95 -2.07
H 0.04 -2.44 -1.13
H -1.10 -1.09 2.31

Bond lengths, start to saddle to product (Å; atoms in order): N3–H13 1.01, 1.33, 2.39; S5–H13 2.61, 1.68, 1.34